[R]c1ccc[nH]1 with ammonium (hydrogen transfer between molecules): calculated barriers against R (gas phase, electronic energies; relative to the pair in contact; products in contact; lowest routes found; ±0.7 kcal/mol)

R = cyclobutyl: [NH4+].c1c[nH]c(C2CCC2)c1 → C1=CC(C2CCC2)[NH+]=C1.N

barrier, reaction energy (kcal/mol)
tert-butyl: 15.2, 6.8
bromo: 15.7, 10.3
H: 14.2, -1.5
2-furyl: 17.7, 13.6
ethyl: 14.7, -1.2
cyclobutyl: 15.9, -0.6
trifluoromethyl: 16.5, 12.8